Calculated reactions, lowest barriers found (gas phase, electronic energies; relative to separate molecules; products apart, ions in contact; closed-shell steps only; machine-learned potential)

Start: NCC1=CNCC1=O

| product | barrier (kcal/mol) | reaction energy (kcal/mol) | kind |
|---|---|---|---|
| NCC1C=[NH+]C=C1[O-] | 56.9 ± 0.6 | 24.9 ± 0.6 | hydrogen shift |
| NCc1c[nH]cc1O | 69.5 ± 0.6 | 1.2 ± 0.6 | [1,3] hydrogen shift |
| OC12CNC=C1CN2 | 72.0 ± 0.6 | 44.2 ± 0.6 |  |
| C=C1C=NCC1=O.N | 75.2 ± 0.6 | 16.1 ± 0.6 | loss of ammonia |
| O=C1CNCC12CN2 | 89.9 ± 2.1 | 21.3 ± 0.6 |  |
| C=N.O=C1C=CNC1 | 95.0 ± 0.6 | 24.5 ± 0.6 |  |
| NCC1=CN2CC12O | 106.1 ± 0.6 | 64.3 ± 0.6 |  |


Start: CCC1=NPC(C)CC1=O

| product | barrier (kcal/mol) | reaction energy (kcal/mol) | kind |
|---|---|---|---|
| CCC1=C([O-])CC(C)P=[NH+]1 | 50.3 ± 0.7 | 7.7 ± 0.7 | [1,2] hydrogen shift |
| CCC1=[N+]=P[C@H](C)C[C@@H]1[O-] | 55.7 ± 0.7 | 55.2 ± 0.7 | hydrogen shift |
| CC[C@H]1N=P[C@@H](C)CC1=O | 56.9 ± 0.7 | 6.7 ± 0.7 | [1,3] hydrogen shift |
| CCC1=C(O)CC(C)P=N1 | 59.3 ± 2.1 | 9.2 ± 0.7 | [1,5] hydrogen shift |
| CCC12N=P13C(C)CC23O | 82.9 ± 0.7 | 22.9 ± 0.7 |  |


Start: C=C1SN/C1=C\C.O=C1CP(O)C1

| product | barrier (kcal/mol) | reaction energy (kcal/mol) | kind |
|---|---|---|---|
| C=C1S[NH+]=C1CC.O=C1CP([O-])C1 | 30.8 ± 0.9 | 29.4 ± 1.0 | hydrogen transfer between molecules |
| C=C1SN=C1C(C)OC1CP(O)C1 | 41.2 ± 0.9 | -7.7 ± 0.9 | addition |


Start: C#CCC(C)(O)C(=N)OC

| product | barrier (kcal/mol) | reaction energy (kcal/mol) | kind |
|---|---|---|---|
| C=C=C.COC(=N)C(C)=O | 45.3 ± 0.7 | 14.9 ± 0.7 |  |
| C=C=CN/C(OC)=C(/C)O | 53.4 ± 0.7 | 21.8 ± 0.7 | [3,3] sigmatropic shift |
| C#CCC(C)(O)C#N.CO | 69.2 ± 0.7 | 17.5 ± 0.7 | loss of methanol |
| C=C1CC(C)(O)C(OC)=N1 | 85.3 ± 2.1 | -27.7 ± 0.7 |  |
| C#CC.COC(=N)C(C)=O | 88.8 ± 0.7 | 13.5 ± 0.7 |  |


Start: C=C=C(N)N(C)C(=C)C

| product | barrier (kcal/mol) | reaction energy (kcal/mol) | kind |
|---|---|---|---|
| C=C=C([NH-])[N+](C)=C(C)C | 41.1 ± 0.6 | 30.8 ± 0.6 | [1,5] hydrogen shift |
| C=C=C([NH-])[NH+](C)C(=C)C | 51.1 ± 0.6 | 40.2 ± 0.6 | [1,3] hydrogen shift |
| CC1=C([NH-])[N+](C)=C(C)C1 | 60.6 ± 0.6 | -13.1 ± 0.6 |  |


Start: CC1ONCNC1=S

| product | barrier (kcal/mol) | reaction energy (kcal/mol) | kind |
|---|---|---|---|
| CC1ONCN=C1S | 36.1 ± 0.6 | 8.6 ± 0.6 | [1,3] hydrogen shift |
| CC1O[NH2+]CN=C1[S-] | 69.9 ± 0.6 | 42.6 ± 0.6 | hydrogen shift |
| C[C@H]1O[C@@H](N)NC1=S | 73.0 ± 0.6 | -44.4 ± 0.6 |  |
| C[C@H]1ON2CN[C@@]12S | 77.5 ± 0.6 | 41.7 ± 0.6 |  |
| CC(C=S)ONC=N | 82.4 ± 0.6 | 22.3 ± 0.6 |  |


Start: CC(=N)/C(C)=C\Br

| product | barrier (kcal/mol) | reaction energy (kcal/mol) | kind |
|---|---|---|---|
| C=C(N)/C(C)=C\Br | 65.8 ± 0.5 | 3.2 ± 0.5 | [1,3] hydrogen shift |
| CC1(CBr)CC1=N | 76.9 ± 2.1 | 18.4 ± 0.5 |  |
| CC1=NC1(C)CBr | 88.4 ± 0.7 | 15.2 ± 0.5 |  |
| C/C=C/Br.CC#N | 96.7 ± 0.5 | 5.5 ± 0.5 |  |
| C.C/C(C#N)=C/Br | 104.3 ± 0.5 | 3.9 ± 0.5 | loss of methane |


Start: CCC(C)(CC)C/N=C/O

| product | barrier (kcal/mol) | reaction energy (kcal/mol) | kind |
|---|---|---|---|
| CCC(C)(CC)CNC=O | 37.8 ± 0.7 | -12.1 ± 0.7 | [1,3] hydrogen shift |